Isomers by computed energy, kcal/mol (gas phase, electronic energies; best shapes found; machine-learned potential)

CNC1=NCC(O)O1  0
CNC(=O)/N=C\CO  3 ± 1
CNC1(O)N=CCO1  11 ± 1
CN/C(O)=N/C=C/O  15 ± 1
C/N=C(O)\N=C/CO  21 ± 1
CN/C(O)=N/C1CO1  22 ± 1

CC1SCC(O)=NCC1=S  0
C=N[C@@H]1CS[C@@H](C)C(=S)O1  14 ± 1
C=NC(O)CSC(C)=C=S  32 ± 1
C=NC(=[OH+])CS/C(C)=C/[S-]  52 ± 2

CC1=C(F)C(N)=NC1  0
Cc1c[nH]c(N)c1F  0
CC1=C(F)C(=N)NC1  3 ± 1
CC1=C(F)C(N)N=C1  13 ± 1
Cc1c[n-]c([NH3+])c1F  38 ± 1
CC1=C[NH2+]C([NH-])=C1F  51 ± 1

CC(C=O)c1ccncc1  0
C/C(=C\O)c1ccncc1  5 ± 1
C/C(C=O)=C1\C=CN=CC1  25 ± 1
C[C@@H]1C2=C[C@H]3N=C[C@@H]2[C@@H]1O3  75 ± 1